Calculated start, saddle point and product (gas phase, no zero-point energy; from a machine-learned potential, ±2 kJ/mol)

O=C1N=CCC1F → F.O=C1C=CC=N1 (loss of hydrogen fluoride)

11
reactant, positions in Å
O 2.407 -0.557 0.678
C 1.329 -0.335 0.217
N 1.039 -0.278 -1.188
C -0.202 0.010 -1.304
C -0.999 0.202 -0.038
C 0.042 -0.077 1.029
F -0.261 -1.217 1.744
H -0.646 0.117 -2.287
H -1.827 -0.502 0.025
H -1.409 1.209 0.010
H 0.191 0.735 1.736

11
transition state, 264 kJ/mol above the reactant
O 2.384 -0.534 0.665
C 1.325 -0.297 0.166
N 1.005 -0.373 -1.220
C -0.193 0.090 -1.335
C -0.890 0.442 -0.073
C 0.088 0.219 0.915
F -0.631 -1.412 1.381
H -0.656 0.178 -2.309
H -1.205 -0.753 0.511
H -1.706 1.141 0.004
H 0.142 0.605 1.919

11
product, +44 kJ/mol relative to the reactant
O 2.596 -0.212 0.535
C 1.511 0.006 0.081
N 1.167 -0.159 -1.322
C -0.068 0.174 -1.399
C -0.678 0.596 -0.095
C 0.290 0.487 0.819
F -1.902 -1.985 1.294
H -0.605 0.148 -2.337
H -1.225 -1.381 1.140
H -1.697 0.922 0.034
H 0.275 0.712 1.872

Bond lengths, start to saddle to product (Å; atoms in order): C5-H9 1.09, 1.37, 2.39; C6-F7 1.38, 1.84, 3.34; F7-H9 2.43, 1.23, 0.92


C/C=C(\C#N)OCNC → CC=C=C=N.CNC=O

19
reactant, positions in Å
C -0.517 3.002 -1.133
C -0.169 1.605 -1.521
C -0.491 0.512 -0.823
C -1.193 0.596 0.432
N -1.750 0.636 1.447
O -0.231 -0.737 -1.310
C -0.036 -1.751 -0.325
N 1.022 -1.407 0.573
C 0.869 -1.937 1.922
H -1.157 3.460 -1.888
H 0.383 3.613 -1.059
H -1.035 3.040 -0.178
H 0.372 1.443 -2.445
H -0.950 -1.881 0.261
H 0.136 -2.647 -0.922
H 1.924 -1.643 0.187
H 0.784 -3.029 1.964
H -0.020 -1.502 2.375
H 1.730 -1.640 2.515

19
transition state, 271 kJ/mol above the reactant
C -1.353 2.875 -0.521
C -0.610 1.644 -0.926
C -0.801 0.448 -0.394
C -1.579 -0.162 0.569
N -1.651 -1.337 0.948
O 0.169 -0.730 -1.181
C 0.373 -1.862 -0.617
N 1.425 -2.032 0.264
C 1.837 -0.912 1.094
H -1.917 3.267 -1.368
H -0.658 3.654 -0.209
H -2.041 2.663 0.292
H 0.126 1.714 -1.718
H -0.955 -1.951 0.341
H 0.043 -2.759 -1.136
H 1.401 -2.920 0.737
H 1.074 -0.629 1.826
H 2.042 -0.056 0.456
H 2.749 -1.185 1.617

19
product, +92 kJ/mol relative to the reactant
C -1.505 2.851 -0.346
C -1.042 1.436 -0.476
C -1.393 0.460 0.343
C -1.618 -0.580 1.039
N -1.933 -1.487 1.833
O 1.051 -0.515 -1.959
C 1.050 -1.594 -1.399
N 1.470 -1.816 -0.134
C 1.959 -0.762 0.729
H -2.017 3.162 -1.258
H -0.649 3.516 -0.222
H -2.177 2.974 0.499
H -0.368 1.198 -1.295
H -1.523 -2.387 1.589
H 0.705 -2.513 -1.892
H 1.413 -2.755 0.214
H 1.262 -0.565 1.542
H 2.056 0.136 0.127
H 2.930 -1.027 1.139

Bond lengths, start to saddle to product (Å; atoms in order): C3-O6 1.37, 1.72, 3.50; C7-H14 1.09, 1.64, 4.02; N5-H14 2.90, 1.11, 1.02


O/C=C\C1(CO)CC1 → O=CCC1(CO)CC1

18
reactant, positions in Å
O -0.499 -0.929 2.235
C -1.407 -0.969 1.231
C -1.220 -0.513 -0.013
C 0.067 0.078 -0.474
C 0.292 1.524 -0.117
O 0.328 1.709 1.298
C 1.295 -0.803 -0.462
C 0.659 -0.404 -1.765
H 0.219 -0.336 1.971
H -2.329 -1.439 1.541
H -2.047 -0.592 -0.706
H 1.261 1.853 -0.492
H -0.480 2.157 -0.561
H -0.580 1.757 1.608
H 2.237 -0.343 -0.200
H 1.170 -1.822 -0.132
H 1.180 0.316 -2.380
H 0.111 -1.159 -2.308

18
transition state, 163 kJ/mol above the reactant
O -0.220 -0.640 2.314
C -1.133 -0.902 1.479
C -1.184 -0.348 0.187
C 0.114 0.061 -0.455
C 0.555 1.424 0.063
O -0.168 1.597 1.311
C 1.176 -0.971 -0.727
C 0.438 -0.318 -1.866
H 0.087 0.762 1.900
H -1.978 -1.512 1.816
H -2.022 -0.611 -0.443
H 1.620 1.490 0.262
H 0.239 2.245 -0.578
H -1.094 0.994 0.938
H 2.206 -0.685 -0.569
H 0.939 -1.996 -0.488
H 0.975 0.400 -2.470
H -0.293 -0.906 -2.400

18
product, -22 kJ/mol relative to the reactant
O -0.324 -0.926 2.280
C -1.271 -0.868 1.531
C -1.244 -0.315 0.131
C 0.104 0.146 -0.361
C 0.544 1.514 0.091
O 0.483 1.690 1.491
C 1.163 -0.903 -0.553
C 0.524 -0.254 -1.748
H 0.682 0.843 1.903
H -2.252 -1.258 1.854
H -1.642 -1.107 -0.513
H 1.558 1.696 -0.285
H -0.110 2.274 -0.342
H -1.981 0.494 0.091
H 2.181 -0.631 -0.316
H 0.903 -1.927 -0.332
H 1.113 0.454 -2.313
H -0.171 -0.836 -2.335

Bond lengths, start to saddle to product (Å; atoms in order): O1-H9 0.97, 1.49, 2.07; O6-H14 0.96, 1.17, 3.08; C3-H14 2.86, 1.54, 1.10; O6-H9 2.16, 1.05, 0.96